Lowest calculated barriers found (gas phase, no zero-point energy; products apart; ±0.6 kcal/mol)

reactant: C=C(N)[C@@H](OC)[C@H](C)O
product: CC=O.CO/C=C(/C)N
barrier: 35.9 kcal/mol
reaction energy: +15.5 kcal/mol

reactant: C=C(N)[C@@H](OC)[C@H](C)O
product: CC=O.CO/C=C(\C)N
barrier: 41.4 kcal/mol
reaction energy: +18.7 kcal/mol

reactant: C=C(N)[C@@H](OC)[C@H](C)O
product: CO[C@H]1[C@H](C)O[C@]1(C)N
barrier: 50.7 kcal/mol
reaction energy: +2.6 kcal/mol

reactant: C=C(N)[C@@H](OC)[C@H](C)O
product: C=CO.CO/C=C(/C)N
barrier: 58.9 kcal/mol
reaction energy: +24.7 kcal/mol

reactant: C=C(N)[C@@H](OC)[C@H](C)O
product: C=C(N)COC.CC=O
barrier: 93.6 kcal/mol
reaction energy: +17.5 kcal/mol